Calculated reactions (gas phase, no zero-point energy; machine-learned potential, ±0.6 kcal/mol)

Reactant: CC(=O)[O+](C)CCCl
Product: CO/C(C)=[O+]\CCCl
Barrier: 28.0 kcal/mol

Reactant: CC(=O)[O+](C)CCCl
Product: C/C=[O+]/C.CC(=O)Cl
Barrier: 39.1 kcal/mol

Reactant: CC(=O)[O+](C)CCCl
Product: C=C[O+](C)C(C)=O.Cl
Barrier: 71.9 kcal/mol

Reactant: CC(=O)[O+](C)CCCl
Product: C=C(O)[O+](C)CCCl
Barrier: 80.9 kcal/mol

Reactant: CC(C)=C1BC(S)COC1
Product: CC(C)=C1BSCCOC1
Barrier: 36.8 kcal/mol

Reactant: CC(C)=C1BC(S)COC1
Product: C=C([BH-]1[SH+]C1C=O)C(C)C
Barrier: 63.2 kcal/mol

Reactant: CC(C)=C1BC(S)COC1
Product: CC(C)C12COC1C1[SH+][BH-]12
Barrier: 99.4 kcal/mol